Isomers by computed energy, kcal/mol (electronic energies, gas phase; best shapes found; ±0.6 kcal/mol)

CC1=CC[C@](C)(Br)[C@H]2CN12  0.0
C=CC(C)(Br)/C=C\C(C)=N  5.0
C=C/C(C)=N/C/C=C(\C)Br  7.4

---

O=CC1CCC=C1F  0.0
O/C=C1/CCC=C1F  2.9
O=C=CCC/C=C/F  18.1

---

NC(=O)N(O)CO  0.0
N/C(=N\O)OCO  13.8
N=C(O)N(O)CO  17.6

---

C[C@H](F)O[C@H](O)P(C)C  0.0
CP(C)C(O)OCCF  10.8
CP(C)(O)=COCCF  22.4

---

C=CC1(C)ON=C(C)C1=O  0.0
CC(=C=O)C1CC(C)=NO1  6.7
CC1=CCC(C)(N=O)C1=O  7.0
CC1=C[C@H]2N(O)[C@@]2(C)C1=O  15.6
CC1=C(O)C(C)(N=O)C=C1  22.7

---

CNC(=O)CC=C=O  0.0
C=C=COC(=O)NC  20.4
C#CCOC(=O)NC  20.8
CNC(=O)OC1=CC1  41.2